Calculated reactions, lowest barriers found (gas phase, no zero-point energy; reactants and products apart; from a machine-learned potential)

Reactions of BrC#CC1BC1.O=c1ccc(=O)so1

| product | reaction energy (kcal/mol) | barrier (kcal/mol) |
|---|---|---|
| O=C1CC(C(Br)=C=C2BC2)C(=O)OS1 | -28 ± 1 | 27 ± 1 |
| O=C1CC(C(Br)=C=C2BC2)C(=O)SO1 | -29 ± 1 | 29 ± 1 |

---

Reactions of C=CC(C)OCC

| product | reaction energy (kcal/mol) | barrier (kcal/mol) |
|---|---|---|
| C/C=C/C.CC=O | +4 ± 1 | 46 ± 1 |
| C=CC=C.CCO | +15 ± 1 | 69 ± 1 |
| C=C.C=CC(C)O | +18 ± 1 | 71 ± 1 |
| CCO[C@H]1C[C@@H]1C | +8 ± 1 | 78 ± 2 |
| C=C=CC.CCO | +28 ± 1 | 79 ± 1 |

---

Reactions of Cn1[nH]onc(N)[nH]1.N/C(O)=C(/N)S

| product | reaction energy (kcal/mol) | barrier (kcal/mol) |
|---|---|---|
| CN1NON[C@](N)([C@@](N)(S)C(N)=O)N1 | -16 ± 1 | 23 ± 1 |

---

Reactions of C/C=C(/C)C1(P)CO1

| product | reaction energy (kcal/mol) | barrier (kcal/mol) |
|---|---|---|
| C/C=C(/C)C(=P)CO | -12 ± 1 | 44 ± 1 |
| C=C/C(C)=C(/P)CO | -10 ± 1 | 45 ± 1 |
| CC/C(C)=C(/P)C=O | -24 ± 1 | 53 ± 2 |
| C=C/C(C)=C1\CO1.P | +29 ± 1 | 64 ± 1 |

---

Reactions of CCOCC.CNC1=CN1C

| product | reaction energy (kcal/mol) | barrier (kcal/mol) |
|---|---|---|
| CCO[C@H](C)[C@]1(NC)CN1C | -58 ± 1 | 53 ± 1 |

---

Reactions of O=C1CCCO/C1=C/[SiH3]

| product | reaction energy (kcal/mol) | barrier (kcal/mol) |
|---|---|---|
| C1COC2=C(C1)O[SiH2]C2 | -33 ± 1 | 38 ± 1 |
| C1=C2OCCCC2O[SiH2]1 | -34 ± 1 | 58 ± 1 |
| [SiH2]=C[C@]12OCCC[C@H]1O2 | +41 ± 1 | 65 ± 1 |
| C=CCC(=O)C(=O)C[SiH3] | +3 ± 1 | 67 ± 1 |
| O=C(C#C[SiH3])CCCO | +23 ± 1 | 76 ± 1 |
| C=CCC(=O)/C(O)=C\[SiH3] | +10 ± 1 | 77 ± 1 |
| C=CO/C(=C/[SiH3])C(=C)O | +28 ± 1 | 79 ± 1 |

---

Reactions of C=NNOC(C)F

| product | reaction energy (kcal/mol) | barrier (kcal/mol) |
|---|---|---|
| CC(=O)F.CN=N | -31 ± 1 | 33 ± 1 |
| CC=O.N=NCF | -9 ± 1 | 49 ± 1 |
| CC(F)OCN=N | -22 ± 1 | 53 ± 1 |
| C=CONN=C.F | +22 ± 1 | 56 ± 1 |

---

Reactions of C[C@H]1CN[C@@]1(F)Cl

| product | reaction energy (kcal/mol) | barrier (kcal/mol) |
|---|---|---|
| CC1CN=C1F.Cl | +16 ± 1 | 30 ± 1 |
| CC1CN=C1Cl.F | +15 ± 1 | 50 ± 1 |
| C=CC.N=C(F)Cl | +17 ± 1 | 78 ± 2 |